Isomers by computed energy, kJ/mol (electronic energies, gas phase; best shapes found; ±2 kJ/mol)

CC/C=C(/C)C#N  0
C=C/C(C)=C\N=C  100
C=CC(=C)/C=N/C  108
C=CC(C)=C=NC  134
C=NC1=C(C)C1C  248

N#CC/C=C(/[O-])CO  0
N#CCCC(=O)C[O-]  39
N#C[CH-]CC(=O)CO  41
N#CCC/C([O-])=C\O  44

Nc1ccc(/C=C(\[O-])CO)cc1  0
Nc1ccc(CC(=O)C[O-])cc1  80
Nc1ccc(C/C([O-])=C\O)cc1  97

NC1CC(=S)CN1  0
C=C(S)C/N=C/N  23
N=CCC(=S)CN  46
N[C@H]1C[C@]2(S)CN12  131

[O-]/C(=C\Oc1ccccc1)C(O)C1CCC1  0
[O-]C1(COc2ccccc2)C=CCCCO1  30
O=C(COc1ccccc1)C([O-])C1CCC1  32

O=C1N=CC2=CCC12  0
O=C1N=C=C2CCC12  175
C1#CN=C2OC2CC1  248

NC1(N)ONCC1O  0
N=C(N)C(O)CNO  1
NC(N)ONCC=O  48

CC(=O)C1(Cl)CCC=C1C  0
C=C1[C@H]2CC[C@]1(Cl)[C@H](C)O2  67
C[C@]1(O)[C@@]2(C)C=CC[C@@]12Cl  91
C=C1[C@H]2CC[C@]1(Cl)[C@@]2(C)O  118

COCC(=O)C(O)=S(C)(=O)[O-]  0
COCC(=O)C([O-])S(C)(=O)=O  2
C=S(=O)([O-])C(O)C(=O)COC  48

C/C=C(\C)P(N)[SiH3]  0
C/C(=P/N)C(C)[SiH3]  4
CCC1(C)[SiH2]P1N  12
C/C=C(\C)P([NH3+])[SiH2-]  165